Easiest reactions found, calculated (gas phase, electronic energies; products apart; closed-shell steps only)

reactant: CC1=C(Cl)PC(=O)C1
product: C[C@]12CC(=O)P1[C@@H]2Cl
barrier: 52.8 ± 2.1 kcal/mol
reaction energy: 13.3 ± 0.6 kcal/mol

reactant: CC1=C(Cl)PC(=O)C1
product: CC1CC(=O)P=C1Cl
barrier: 55.4 ± 0.6 kcal/mol
reaction energy: -2.3 ± 0.6 kcal/mol

reactant: CC1=C(Cl)PC(=O)C1
product: CC1=C(Cl)P=C(O)C1
barrier: 57.2 ± 0.6 kcal/mol
reaction energy: 2.8 ± 0.6 kcal/mol

reactant: CC1=C(Cl)PC(=O)C1
product: C/C(=C/C=O)C(=P)Cl
barrier: 61.1 ± 0.6 kcal/mol
reaction energy: 23.6 ± 0.6 kcal/mol

reactant: CC1=C(Cl)PC(=O)C1
product: Cc1cc(O)[pH]c1Cl
barrier: 69.7 ± 0.6 kcal/mol
reaction energy: 6.9 ± 0.6 kcal/mol

reactant: CC1=C(Cl)PC(=O)C1
product: C=C1C[C@]2(O)P[C@]12Cl
barrier: 72.1 ± 0.6 kcal/mol
reaction energy: 42.3 ± 0.6 kcal/mol

---

reactant: CO[C@]1(C#N)OC[C@@H]1O
product: C=O.CO/C(C#N)=C\O
barrier: 61.0 ± 2.1 kcal/mol
reaction energy: 12.8 ± 0.6 kcal/mol

reactant: CO[C@]1(C#N)OC[C@@H]1O
product: C=O.N=C=C1OCC1O
barrier: 64.9 ± 0.6 kcal/mol
reaction energy: 49.6 ± 0.6 kcal/mol

reactant: CO[C@]1(C#N)OC[C@@H]1O
product: COC(=C=N)OCC=O
barrier: 73.2 ± 0.6 kcal/mol
reaction energy: 30.4 ± 0.7 kcal/mol

---

reactant: C/C=C/[C@H](C)N(O)[C@H](C)P
product: C/C=C/C(C)NO.C=CP
barrier: 71.5 ± 0.7 kcal/mol
reaction energy: 20.9 ± 0.7 kcal/mol

reactant: C/C=C/[C@H](C)N(O)[C@H](C)P
product: C/C=C/C(C)N=O.CCP
barrier: 103.8 ± 0.8 kcal/mol
reaction energy: 20.6 ± 0.7 kcal/mol